[R]C1C=COC1 ([1,3] shift of a group): calculated barriers for 31 substituents R (gas phase, no zero-point energy; closed-shell steps only; lowest routes found; from a machine-learned potential)

R = acetoxy: CC(=O)OC1C=COC1 → CC(=O)O[C@H]1C[C@H]1C=O

barrier, reaction energy (eV)
dimethylphosphino: 2.48 ± 0.02, +0.16 ± 0.02
carboxymethyl: 2.47 ± 0.02, +0.17 ± 0.02
phenyl: 2.49 ± 0.02, +0.19 ± 0.02
silyl: 2.43 ± 0.02, +0.08 ± 0.02
H: 2.48 ± 0.01, +0.15 ± 0.01
tert-butyl: 2.43 ± 0.02, +0.33 ± 0.02
allyl: 2.43 ± 0.01, +0.16 ± 0.01
fluoro: 2.55 ± 0.02, +0.49 ± 0.02
cyclopropyl: 2.44 ± 0.02, +0.22 ± 0.01
cyclobutyl: 2.43 ± 0.02, +0.18 ± 0.02
hydroxy: 2.51 ± 0.01, +0.26 ± 0.01
2-oxopropyl: 2.45 ± 0.02, +0.16 ± 0.02
acetoxy: 2.59 ± 0.02, +0.44 ± 0.02
2-thienyl: 2.51 ± 0.03, +0.19 ± 0.03
acetamido: 2.54 ± 0.03, +0.25 ± 0.03
4-(trifluoromethyl)phenyl: 2.51 ± 0.05, +0.22 ± 0.05
vinyl: 2.47 ± 0.01, +0.14 ± 0.01
trifluoromethoxy: 2.59 ± 0.03, +0.42 ± 0.03
trifluoromethyl: 2.58 ± 0.03, +0.33 ± 0.03
difluoromethyl: 2.61 ± 0.02, +0.24 ± 0.02
ethynyl: 2.53 ± 0.01, +0.14 ± 0.01
hydroxymethyl: 2.51 ± 0.01, +0.19 ± 0.01
4-pyridyl: 2.51 ± 0.03, +0.22 ± 0.03
mercapto: 2.52 ± 0.02, +0.29 ± 0.02
propynyl: 2.52 ± 0.02, +0.12 ± 0.01
4-chlorophenyl: 2.50 ± 0.04, +0.21 ± 0.04
amino: 2.46 ± 0.02, +0.18 ± 0.02
4-fluorophenyl: 2.49 ± 0.04, +0.20 ± 0.04
chloro: 2.56 ± 0.02, +0.42 ± 0.02
chloromethyl: 2.60 ± 0.02, +0.20 ± 0.02
methoxymethyl: 2.45 ± 0.02, +0.19 ± 0.02